Computed reactions and their energies (gas phase, no zero-point energy; reactants and products apart; machine-learned potential)

Start: CC(C)C(O)=S.O=C(O)C[SiH3]

| product | reaction energy (kcal/mol) | kind |
|---|---|---|
| CC(C)C(O)(S)OC(=O)C[SiH3] | -2.4 ± 0.8 | addition |
| CC(C)C(=S)OC(O)(O)C[SiH3] | 4.0 ± 0.8 | addition |

* * *

Start: OC1=CSBO1.PCC1=CCC1

| product | reaction energy (kcal/mol) | kind |
|---|---|---|
| O=C1OBSC1C1(CP)CCC1 | -41.7 ± 0.8 | addition |

* * *

Start: C[C@H]1SC(=S)O[C@H]1C=O

| product | reaction energy (kcal/mol) | kind |
|---|---|---|
| C[C@H]1S[C@H]1C=O.O=C=S | -4.7 ± 0.6 |  |
| CC1C=COSC(=O)S1 | 19.0 ± 0.6 | [3,3] sigmatropic shift |
| C=CC(C=O)OC(=S)S | 20.9 ± 0.6 |  |
| CC(C=C=O)SC(=O)S | 1.9 ± 0.6 |  |
| CC1SC(=S)O/C1=C/O | 6.5 ± 0.7 | [1,3] hydrogen shift |
| C[C@@H]([S-])[C@H](C=O)OC#[S+] | 73.6 ± 2.1 | ring opening |
| CC(SC=S)C(=O)C=O | 12.3 ± 0.6 |  |
| CC(=S)C(C=O)OC=S | 21.2 ± 0.6 |  |

* * *

Start: COCCC1=NNO1

| product | reaction energy (kcal/mol) | kind |
|---|---|---|
| COCCC(=O)N=N | -37.5 ± 0.6 | ring opening |
| COCCC1=[NH+][N-]O1 | 18.0 ± 0.8 | [1,2] hydrogen shift |
| COCCC#[N+]N[O-] | 43.1 ± 2.1 | ring opening |

* * *

Start: O=C(O)CC1=CC(O)O1

| product | reaction energy (kcal/mol) | kind |
|---|---|---|
| O=C(O)CC(=O)/C=C/O | -24.4 ± 0.4 | ring opening |
| C=C1CC(O)O1.O=C=O | -12.8 ± 0.4 | loss of carbon dioxide |

* * *

Start: F[C@H]1SC[C@]12C[SiH2]S2

| product | reaction energy (kcal/mol) | kind |
|---|---|---|
| C=C1CSC1F.[SiH2]=S | 33.6 ± 0.6 | retro-[2+2] cycloaddition |
| C=C1C[SiH2]S1.FC=S | 23.6 ± 0.6 | retro-[2+2] cycloaddition |
| FCC1(C=S)C[SiH2]S1 | 2.9 ± 0.6 |  |

* * *

Start: C/N=C(\N)C(O)O

| product | reaction energy (kcal/mol) | kind |
|---|---|---|
| C/N=C(\N)C=O.O | 10.3 ± 0.5 | loss of water |
| N.O=CO.[C-]#[N+]C | 28.4 ± 0.5 |  |
| C=NC(=N)C(O)O.[H][H] | 41.9 ± 0.5 | loss of hydrogen |
| CNC(N)=C(O)O | 15.3 ± 0.5 | [1,3] hydrogen shift |
| C=NC(N)=C(O)O.[H][H] | 37.4 ± 0.5 | loss of hydrogen |

* * *

Start: C=CC(C=C)CCC(=C)Br

| product | reaction energy (kcal/mol) | kind |
|---|---|---|
| C=CC1=CCC(C)(Br)CC1 | -33.2 ± 0.7 |  |
| Br.C#CCCC(C=C)C=C | 32.0 ± 0.7 | loss of hydrogen bromide |
| Br.C=C=CCC(C=C)C=C | 31.9 ± 0.8 | loss of hydrogen bromide |
| C=C/C(=C/C)CCC(=C)Br | -7.4 ± 0.7 | [1,3] hydrogen shift |